[1,2] shift of a group, calculated reaction energy (gas phase, no zero-point energy; closed-shell steps only; ±3 kJ/mol)

(reaction energy; kJ/mol)
CSSC(=S)C(N)OCS → CSSC([S-])(C=[NH2+])OCS: 75
FC1=CC(Cl)SC1 → FC1=C[CH-][S+](Cl)C1: 107
C[C@@H]1S[C@@H]2CO[C@H](O)C1=N2 → C[C@H]1[C]N2[C@@H](O)OC[C@H]2S1: -47
C[C@@H]1C[C@@]2(ON)CC[C@H](C2)S1 → C[C@@H]1C[C@@]2([NH2+][O-])CC[C@H](C2)S1: 63
CC1=CSNCC1=O → CC1=C[NH+]([S-])CC1=O: 87